Calculated reactions and barriers (electronic energies, gas phase; reactants and products apart; closed-shell steps only)

CC[CH:1](NN)[CH2:2][SH:3]>>CC[CH2:1]NN.[CH2:2]=[S:3]
broken C1–C2, S3–H4; formed C1–H4
barrier 75.2 ± 0.5 kcal/mol, energy change 29.9 ± 0.5 kcal/mol

C[CH2:1][CH:2](CS)[NH:3]N>>C/[CH:1]=[CH:2]/CS.N[NH2:3]
broken C1–H4, C2–N3; formed N3–H4
barrier 76.4 ± 0.5 kcal/mol, energy change 20.9 ± 0.5 kcal/mol

CC[CH:1](CS)[NH:2][NH2:3]>>CC[C:1](CS)=[NH:2].[NH3:3]
broken C1–H4, N2–N3; formed N3–H4
barrier 77.0 ± 0.5 kcal/mol, energy change -14.8 ± 0.5 kcal/mol

CC[CH:1](NN)[CH2:2]S>>CC[C:1]NN.S[CH3:2]
broken C1–C2, C1–H3; formed C2–H3
barrier 80.0 ± 0.5 kcal/mol, energy change 54.9 ± 0.5 kcal/mol

* * *

C#C[C:1]1(C(O)=[CH2:2])C[CH2:3]1>>C#C[C:1]1=C(O)[CH2:2][CH2:3]C1
broken C1–C3; formed C2–C3
barrier 47.5 ± 2.0 kcal/mol, energy change -29.6 ± 0.3 kcal/mol

C#CC1(C(=[CH2:1])[OH:2])CC1>>C#CC1(C([CH3:1])=[O:2])CC1
broken O2–H3; formed C1–H3
barrier 55.2 ± 0.3 kcal/mol, energy change -15.7 ± 0.3 kcal/mol

C=[C:3]([C:2]1(C#[CH:1])CC1)[OH:4]>>C(=[CH2:1])=[C:2]1CC1.C=[C:3]=[O:4]
broken C2–C3, O4–H5; formed C1–H5
barrier 55.5 ± 0.3 kcal/mol, energy change 25.7 ± 0.3 kcal/mol

* * *

C1[C@@H]2C[C@H]([NH2:1])[C@H]12.C[C:2](C)=[N:3][SiH3]>>C[C:2](C)([NH:1][C@H]1C[C@H]2C[C@H]21)[NH:3][SiH3]
broken N1–H4; formed N1–C2, H4–N3
barrier 30.7 ± 0.8 kcal/mol, energy change -17.2 ± 0.8 kcal/mol

C1[C@H]2C[C@H:3]2[C@H:2]1[NH2:1].CC(=N[SiH3])[CH3:4]>>C(C1C[CH2:3]1)[CH:2]=[NH:1].CC(=N[SiH3])[CH3:4]
broken N1–H5, C2–C3, C4–H6; formed C3–H6, H5–C4
barrier 68.2 ± 0.8 kcal/mol, energy change -9.6 ± 0.8 kcal/mol

* * *

C[C@H:1]1S[C@:2]1(C)C=O>>C/[CH:1]=[S+]\[C:2](C)=C\[O-]
broken C1–C2
barrier 45.8 ± 0.5 kcal/mol, energy change 34.4 ± 0.5 kcal/mol

C[C@H:1]1[S:2][C@:3]1(C)C=O>>C/[C:1]([SH:2])=[C:3](\C)C=O
broken C1–H4, S2–C3; formed S2–H4
barrier 57.6 ± 2.1 kcal/mol, energy change 1.4 ± 0.5 kcal/mol

C[C@H]1[S:1][C@@:2]1(C=O)[CH3:3]>>CC([SH:1])[C:2](C=O)=[CH2:3]
broken S1–C2, C3–H4; formed S1–H4
barrier 60.6 ± 2.1 kcal/mol, energy change 5.9 ± 0.5 kcal/mol

C[C@H:1]1[S:2][C@:3]1(C)C=O>>C[C:1](=[S:2])[CH:3](C)C=O
broken C1–H4, S2–C3; formed C3–H4
barrier 61.9 ± 0.5 kcal/mol, energy change 3.9 ± 0.5 kcal/mol

C[C@@]1(C=O)[C@@H:2]([CH3:1])[S:3]1>>CC(C=O)([CH:2]=[CH2:1])[SH:3]
broken C1–H4, C2–S3; formed S3–H4
barrier 63.4 ± 0.5 kcal/mol, energy change 9.3 ± 0.5 kcal/mol

C[C@@]1([CH:3]=[O:4])[C@@H:1](C)[S:2]1>>CC12[C-:1](C)[S+:2]1[CH:3]2[OH:4]
broken C1–H5; formed S2–C3, O4–H5
barrier 64.2 ± 0.6 kcal/mol, energy change 63.6 ± 0.5 kcal/mol

* * *

C=[N:1][CH:2](CC)[SiH3:3]>>C=[N+:1]([CH-:2]CC)[SiH3:3]
broken C2–Si3; formed N1–Si3
barrier 33.7 ± 0.4 kcal/mol, energy change 18.0 ± 0.4 kcal/mol

C=[N:1]C(CC)[SiH3:2]>>C=[NH+:1]C(CC)[SiH2-:2]
broken Si2–H3; formed N1–H3
barrier 56.4 ± 0.4 kcal/mol, energy change 43.8 ± 0.5 kcal/mol

[SiH3][CH:2](N=[CH2:1])[CH2:3][CH3:4]>>[CH2:3]=[CH2:4].[SiH3]/[CH:2]=N/[CH3:1]
broken C2–C3, C4–H5; formed C1–H5
barrier 56.6 ± 0.5 kcal/mol, energy change 27.0 ± 0.4 kcal/mol

* * *

CN(C#N)[NH:1]C.O=C[O:2][C:3](=O)F>>CN(C#N)[N:1](C)[C:3](=O)F.O=C[OH:2]
broken N1–H4, O2–C3; formed N1–C3, H4–O2
barrier 26.3 ± 0.8 kcal/mol, energy change -16.4 ± 0.8 kcal/mol

CN(C#N)[NH:1]C.O=C(F)O[CH:3]=[O:2]>>CN(C#N)[N:1](C)[CH:3](OC(=O)F)[OH:2]
broken N1–H4; formed N1–C3, H4–O2
barrier 27.6 ± 0.8 kcal/mol, energy change -15.6 ± 0.8 kcal/mol

CN[N:1](C#[N:3])[CH3:2].O=C(F)O[CH:5]=[O:4]>>CN[N:1]=C=[N:3][CH:5](OC(=O)F)[O:4][CH3:2]
broken N1–C2; formed C2–O4, N3–C5
barrier 78.9 ± 0.8 kcal/mol, energy change 3.2 ± 0.8 kcal/mol